Easiest computed reactions found for COC(=O)CF, by partner (electronic energies, gas phase; reactants and products apart; ±0.6 kcal/mol)

barrier and reaction energy in kcal/mol
dimethylborane → COB(C)C.O=CCF   13.6   -25.6
2-methoxybutadiene → COC1=CCOC(CF)(OC)C1   33.4   -9.6
ammonia → COC(N)(O)CF   38.3   0.4
phosphine → COC(O)(P)CF   54.5   3.9